Loss of water, calculated (gas phase, electronic energies; products apart, ions in contact; closed-shell steps only; from a machine-learned potential)

reaction energy, barrier in eV
C/C(=C(\O)S)C(C)(O)O>>CC(=O)/C(C)=C(/O)S.O  +0.04 ± 0.03  1.90 ± 0.03
C/C(=C(\O)S)C(C)(O)O>>C/C(O)=C(/C)C(O)=S.O  -0.15 ± 0.03  0.83 ± 0.03
CCC/C(C)=C(/CC)C(=O)O>>CC/C=C(/C)C(=C=O)CC.O  +1.56 ± 0.02  2.75 ± 0.02
C[C@]1(S)C=NN[C@@H]1O>>C[C@]12C=NN[C@H]1S2.O  +0.35 ± 0.02  3.99 ± 0.02
CCCC(C)(O)CON>>CC/C=C(\C)CON.O  +0.62 ± 0.03  3.14 ± 0.03
CC(S)=C=C(O)CS>>CC(=S)C#CCS.O  +0.56 ± 0.02  2.03 ± 0.02
CCCCC(C)(O)C#CO>>CCCCC(C)=C=C=O.O  -0.29 ± 0.02  1.98 ± 0.02
C=C(Br)CC(O)=C=CC>>C=CC#CCC(=C)Br.O  +0.58 ± 0.03  3.16 ± 0.03
CC(N)(O)P>>CC(=N)P.O  +0.47 ± 0.02  2.36 ± 0.02
CCC(C)(C=N)N(C)O>>C=NC(C)(C=N)CC.O  -0.97 ± 0.03  2.62 ± 0.03
CCNB(CC)C(=O)O>>CCB1NCCC1=O.O  +0.87 ± 0.03  3.37 ± 0.03
OCC1=CCC(O)(S)C1>>C=C1C=CC(O)(S)C1.O  +0.38 ± 0.03  3.68 ± 0.03
CNC(C)(C)C(C)(C)O>>C=C(C)C(C)(C)NC.O  +0.70 ± 0.03  2.99 ± 0.03
CC(O)(S)C#COBr>>CC(=S)C#COBr.O  +0.25 ± 0.02  1.69 ± 0.02
CC(=C=S)NCO>>C=NC(C)=C=S.O  +0.55 ± 0.02  2.57 ± 0.02
O=C1CN(O)CCS1>>O.O=C1C=NCCS1  -0.99 ± 0.03  2.37 ± 0.02
CC/C=N/C(N)(O)/C=C\F>>CC/C=N/C(N)=C=CF.O  +1.24 ± 0.03  2.27 ± 0.03
BN(O)C(O)(CNC)N=C>>BN(O)/C(=C\NC)N=C.O  +0.57 ± 0.03  3.04 ± 0.03
C/C(=C(\O)S)C(C)(O)O>>CC(=C=S)C(C)(O)O.O  +0.58 ± 0.03  1.82 ± 0.03
CC(=O)C([O-])OO>>C=C([O-])C(=O)O.O  -3.61 ± 0.01  1.32 ± 0.01
O[C@H](P)[C@@H]1CN1>>O.P=CC1CN1  +0.51 ± 0.02  2.42 ± 0.02
OC(O)C1CCNSC1>>O.O/C=C1/CCNSC1  +0.80 ± 0.03  3.32 ± 0.03